Calculated reaction path (electronic energies, gas phase; from a machine-learned potential, ±3 kJ/mol)

CC(=O)CCC(Br)C(C)=O → CC1=CC[C@H](Br)[C@@](C)(O)O1

21
reactant, positions in Å
C -0.385 0.106 -1.515
C -1.311 -0.825 -0.736
Br -3.140 -0.607 -1.372
C 1.068 -0.056 -1.084
C 1.423 0.724 0.169
C 2.640 0.263 0.918
O 0.757 1.670 0.532
C -1.210 -0.617 0.769
C -1.980 0.489 1.425
O -0.451 -1.341 1.377
H -0.494 -0.130 -2.572
H -0.694 1.140 -1.369
H -1.060 -1.864 -0.932
H 1.331 -1.106 -0.939
H 1.730 0.320 -1.869
H 2.385 -0.668 1.428
H 3.459 0.050 0.232
H 2.939 1.009 1.647
H -1.950 1.389 0.813
H -3.024 0.194 1.531
H -1.550 0.684 2.401

21
transition state, 164 kJ/mol above the reactant
C -0.135 -0.477 -1.730
C -1.356 -0.422 -0.797
Br -2.433 1.172 -1.120
C 1.161 -0.237 -0.959
C 1.152 0.727 0.068
C 2.376 1.437 0.544
O 0.091 0.880 0.763
C -0.883 -0.557 0.646
C -1.831 -0.295 1.775
O -0.079 -1.561 0.772
H -0.086 -1.462 -2.192
H -0.251 0.254 -2.527
H -2.037 -1.249 -0.990
H 0.884 -1.159 -0.069
H 2.081 -0.344 -1.516
H 2.638 1.070 1.537
H 3.211 1.293 -0.134
H 2.156 2.500 0.633
H -2.265 0.696 1.703
H -2.625 -1.040 1.738
H -1.289 -0.402 2.711

21
product, 14 kJ/mol relative to the reactant
C -0.064 -0.617 -1.705
C -1.232 -0.409 -0.758
Br -2.088 1.305 -1.131
C 1.127 0.158 -1.226
C 1.180 0.716 -0.010
C 2.273 1.593 0.490
O 0.199 0.569 0.933
C -0.744 -0.462 0.694
C -1.827 -0.323 1.729
O -0.145 -1.721 0.899
H 0.148 -1.688 -1.768
H -0.346 -0.302 -2.709
H -2.011 -1.151 -0.899
H 0.679 -1.742 0.399
H 1.957 0.324 -1.896
H 2.690 1.195 1.413
H 3.061 1.682 -0.253
H 1.877 2.585 0.708
H -2.306 0.648 1.646
H -2.566 -1.109 1.589
H -1.378 -0.428 2.712

Changing bonds at start, saddle and product (Å; atoms numbered as listed): C4-H14 1.09, 1.31, 2.54; O7-C8 3.03, 1.74, 1.42; O10-H14 2.93, 1.34, 0.96